Calculated start, saddle point and product (gas phase, electronic energies; ±0.03 eV)

CCC(C)(CN)P(N)N → C=C(C)CC.NP(N)N

25
reactant, positions in Å
C -2.2 0.3 1.0
C -0.8 0.1 1.4
C 0.2 0.2 0.3
C 1.6 0.2 0.9
C 0.1 1.4 -0.6
N -0.9 1.4 -1.6
P -0.0 -1.3 -0.9
N 1.2 -1.0 -2.0
N 0.5 -2.5 0.2
H -2.5 1.3 0.8
H -2.9 0.1 1.9
H -2.5 -0.4 0.2
H -0.5 0.9 2.1
H -0.7 -0.9 1.9
H 1.7 -0.7 1.6
H 2.4 0.1 0.2
H 1.8 1.1 1.4
H 1.1 1.6 -1.1
H 0.0 2.3 0.1
H -0.8 2.1 -2.3
H -1.9 1.6 -1.2
H 1.1 -1.5 -2.9
H 2.2 -1.1 -1.6
H 1.4 -2.5 0.6
H 0.2 -3.5 -0.1

25
transition state, 2.95 eV above the reactant
C -1.8 0.3 1.5
C -0.3 0.2 1.7
C 0.5 0.2 0.4
C 2.0 0.3 0.7
C 0.1 1.3 -0.5
N -0.9 0.7 -1.4
P -0.4 -1.1 -1.7
N 1.2 -0.9 -2.1
N -0.8 -2.2 -0.5
H -2.0 1.3 1.1
H -2.3 0.3 2.5
H -2.2 -0.5 0.9
H 0.1 1.0 2.4
H -0.1 -0.8 2.2
H 2.3 -0.7 1.2
H 2.7 0.4 -0.1
H 2.3 1.1 1.4
H 1.0 1.6 -1.2
H -0.3 2.2 -0.1
H -1.1 1.2 -2.3
H -1.8 0.7 -0.9
H 1.5 -1.4 -3.0
H 1.9 -0.9 -1.4
H -0.3 -2.1 0.4
H -1.3 -3.0 -0.7

25
product, -0.12 eV relative to the reactant
C -1.3 1.1 1.7
C -0.1 0.3 2.1
C 1.1 0.5 1.2
C 2.4 -0.2 1.7
C 1.1 1.1 0.0
N -2.0 -0.0 -2.0
P -1.2 -1.5 -2.5
N 0.0 -0.6 -3.2
N -0.8 -1.9 -0.9
H -1.1 2.1 1.6
H -2.1 0.9 2.4
H -1.7 0.7 0.7
H 0.2 0.6 3.1
H -0.3 -0.8 2.2
H 2.2 -1.2 1.9
H 3.2 -0.1 1.0
H 2.7 0.3 2.6
H 2.0 1.2 -0.6
H 0.2 1.6 -0.4
H -2.3 0.5 -2.8
H -2.9 -0.3 -1.4
H 0.7 -1.2 -3.8
H 0.5 0.1 -2.7
H -0.2 -1.2 -0.4
H -0.4 -2.8 -0.8

Bond lengths, start to saddle to product (Å; atoms in order): C3–P7 1.87, 2.66, 4.73; C5–N6 1.46, 1.50, 3.88; N6–P7 2.95, 1.96, 1.72